[1,3] shift of a group, calculated (electronic energies, gas phase; closed-shell steps only; from a machine-learned potential)

barrier, reaction energy in kcal/mol
- C=C(S)[C@]1(F)C[C@]1(C)P → CC1(P)CCC(S)=C1F: 53.4 ± 0.6, -25.6 ± 0.6
- C=NOC(C)OC=N → C=NOC(C)NC=O: 51.7 ± 0.6, -13.5 ± 0.6
- C=C(C#COC)SC → C=C(SC)C(C)=C=O: 49.5 ± 2.1, -42.5 ± 0.6
- CC1(N=C=O)CC1 → CC1=NC(=O)CC1: 56.2 ± 0.5, -19.3 ± 0.5
- CB1SC1C=O → CB1OC=CS1: 12.5 ± 0.4, -46.6 ± 0.4
- CCN=C=C(C)C(C)N → CC/N=C(C)/C(C)=C/N: 71.0 ± 0.7, -15.2 ± 0.6